Calculated reactions (electronic energies, gas phase; ±0.8 kcal/mol)

product, barrier (kcal/mol)

From COC#CPC1=C=CCCC1
COC1=CP=C2CCCC=C12	45.0